Calculated reactions (electronic energies, gas phase; relative to separate molecules; closed-shell steps only)

**C[C@@H]1S[C@H](CCBr)C1=N**

| product | barrier (kJ/mol) |
|---|---|
| Br.C=C[C@H]1S[C@@H](C)C1=N | 251 ± 3 |
| CC=S.N=C=CCCBr | 256 ± 3 |
| C=CBr.CC1SC=C1N | 260 ± 3 |
| CC(S)C(=N)/C=C/CBr | 263 ± 9 |
| CCSC(C#N)CCBr | 369 ± 3 |

**C=C(CC)CS/C(C)=N\C**

| product | barrier (kJ/mol) |
|---|---|
| C=N[C@@]1(C)C[C@H](CC)CS1 | 183 ± 3 |
| C=C(CC)CN(C)C(C)=S | 183 ± 3 |

**C[C@@H](Br)[C@](C)(Br)P1CC1**

| product | barrier (kJ/mol) |
|---|---|
| Br.C=C(C(C)Br)P1CC1 | 214 ± 3 |
| C=CP[C@@](C)(Br)[C@@H](C)Br | 238 ± 9 |
| Br.C=CC(C)(Br)P1CC1 | 239 ± 3 |
| C[C@@H](Br)[C@H](CBr)P1CC1 | 292 ± 3 |
| CC(C)C(Br)(Br)P1CC1 | 299 ± 3 |

**FC12C[SiH2]N1C=CC2=S**

| product | barrier (kJ/mol) |
|---|---|
| FC12C[SiH2]N=CC=C1S2 | 148 ± 3 |
| F[C@@]12C[SiH2][C@@H](C=N1)C2=S | 178 ± 3 |
| FC12C[SiH2]SC1=CC=N2 | 245 ± 3 |

**C/N=C/[Si](C)(C#CN)CCl**

| product | barrier (kJ/mol) |
|---|---|
| C/[NH+]=C/[Si](C)(C#C[NH-])CCl | 98 ± 3 |
| C/N=C/[Si](C)(Cl)CC#CN | 202 ± 3 |
| C=N[C@@H]1/C(=C/N)[Si@]1(C)CCl | 211 ± 3 |
| CC[Si](Cl)(C#CN)/C=N/C | 258 ± 3 |
| C.C/N=C/[Si](=C=C=N)CCl | 303 ± 3 |
| C/N=C/[Si](C)(C=C=N)CCl | 310 ± 3 |
| C/N=C/[Si](C)(CCl)C1=CN1 | 339 ± 3 |

**C/C=C1\OCC=NC1O**

| product | barrier (kJ/mol) |
|---|---|
| C/C=C(/C=O)OCC=N | 190 ± 3 |
| C=C[C@@]12OCCN1[C@H]2O | 291 ± 3 |
| CCC1=[O+][CH-]C=NC1O | 301 ± 3 |
| C/C=C\OC/C=N\C=O | 350 ± 3 |
| C=CC1=CN=CCO1.O | 356 ± 3 |

**C[C@@]1(CN)C[C@H]2C[C@H]2S1**

| product | barrier (kJ/mol) |
|---|---|
| CC1=CCC(C)(CN)S1 | 296 ± 9 |
| CC1(CN)CC=CCS1 | 397 ± 3 |

**CC#CPCC.ClP1CC1**

| product | barrier (kJ/mol) |
|---|---|
| CCPC1=C(C)P(Cl)CC1 | 162 ± 3 |
| CC[PH]#C[C@@H](C)[C@@H]1CP1Cl | 310 ± 3 |
| CCP/C(C)=C/C1CP1Cl | 341 ± 9 |
| CCP/C=C(/C)C1CP1Cl | 357 ± 9 |

**COC(=O)N(C)CCl**

| product | barrier (kJ/mol) |
|---|---|
| CN1CCOC1=O.Cl | 309 ± 2 |
| C/N=C(\OC)OCCl | 358 ± 2 |
| COC1(O)CN1CCl | 372 ± 2 |
| C=NC(=O)OC.CCl | 385 ± 2 |
| C=O.CN(C=O)CCl | 397 ± 2 |
| COC.O=C=NCCl | 397 ± 2 |
| C/N=C\Cl.CO[C]O | 433 ± 2 |

**CC(CCS)N(C)C**

| product | barrier (kJ/mol) |
|---|---|
| C=CCCS.CNC | 284 ± 2 |
| C=CC(C)N(C)C.S | 305 ± 2 |
| C=S.CC(C)N(C)C | 343 ± 2 |

**C#COC(Cl)NN**

| product | barrier (kJ/mol) |
|---|---|
| C=C=O.N/N=C\Cl | 79 ± 2 |
| C#CO/C=N/N.Cl | 127 ± 2 |
| C#CCl.NNC=O | 181 ± 2 |

**CCc1csoso1**

| product | barrier (kJ/mol) |
|---|---|
| CCC1=CSS(=O)O1 | 36 ± 2 |
| CCC1[C]SOSO1 | 218 ± 2 |